Calculated start, saddle point and product (gas phase, no zero-point energy; ±2 kJ/mol)

C=C=C(NC)C(O)Cl → C=C/C(C=O)=N\C.Cl (loss of hydrogen chloride)

16
reactant, positions in Å
C 0.55 -2.30 -0.24
C 0.12 -1.07 -0.11
C -0.36 0.13 0.14
N 0.39 1.29 0.34
C 1.81 1.18 0.08
C -1.85 0.31 0.28
O -2.58 -0.84 0.17
Cl -2.38 1.54 -0.98
H 0.68 -2.75 -1.21
H 0.79 -2.90 0.63
H -0.03 2.08 -0.13
H 2.27 2.15 0.23
H 2.03 0.82 -0.93
H 2.25 0.47 0.79
H -2.10 0.79 1.22
H -2.18 -1.39 -0.51

16
transition state, 120 kJ/mol above the reactant
C 0.65 -2.12 -0.32
C -0.28 -1.18 -0.48
C -0.51 0.09 0.07
N 0.32 1.09 0.23
C 1.77 1.00 0.17
C -2.01 0.27 0.25
O -2.62 -0.73 -0.33
Cl -2.41 2.02 -0.49
H 0.67 -3.00 -0.96
H 1.38 -2.10 0.49
H -0.11 2.01 0.25
H 2.17 1.91 -0.26
H 2.04 0.15 -0.45
H 2.19 0.86 1.16
H -2.28 0.46 1.29
H -1.56 -1.25 -0.84

16
product, -50 kJ/mol relative to the reactant
C 1.07 -2.09 0.05
C -0.15 -1.65 -0.27
C -0.67 -0.30 0.01
N -0.07 0.83 0.01
C 1.34 0.97 -0.32
C -2.14 -0.20 0.30
O -2.88 -1.16 0.26
Cl -1.22 3.67 0.41
H 1.35 -3.11 -0.15
H 1.81 -1.47 0.54
H -0.79 2.44 0.27
H 1.49 1.96 -0.74
H 1.68 0.21 -1.03
H 1.93 0.90 0.59
H -2.49 0.81 0.54
H -0.87 -2.32 -0.69

Changing bonds at start, saddle and product (Å; atoms numbered as listed): N4–H11 1.01, 1.01, 1.78; C6–Cl8 1.84, 1.93, 3.99; O7–H16 0.96, 1.29, 2.51; C2–H16 2.35, 1.34, 1.08; Cl8–H11 2.56, 2.41, 1.32


CC/N=C(\C)N(C)N → C=N/C(C)=N/CC.N (loss of ammonia)

21
reactant, positions in Å
C -0.10 1.80 -2.60
C -0.20 0.45 -1.90
N -0.18 0.65 -0.46
C -0.20 -0.36 0.31
C -0.22 -1.80 -0.12
N -0.25 -0.15 1.69
C 0.53 -1.03 2.55
N -0.10 1.20 2.11
H 0.83 2.29 -2.34
H -0.14 1.67 -3.69
H -0.93 2.44 -2.30
H 0.62 -0.19 -2.22
H -1.13 -0.04 -2.20
H 0.78 -2.23 -0.08
H -0.58 -1.88 -1.14
H -0.87 -2.40 0.52
H 0.25 -0.84 3.57
H 0.33 -2.07 2.31
H 1.61 -0.84 2.45
H -1.03 1.60 2.11
H 0.38 1.68 1.35

21
transition state, 274 kJ/mol above the reactant
C 0.46 1.88 -2.39
C 0.10 0.51 -1.84
N -0.16 0.60 -0.41
C -0.33 -0.48 0.25
C -0.30 -1.87 -0.31
N -0.61 -0.42 1.61
C 0.28 -1.13 2.58
N -0.48 0.96 2.07
H 1.36 2.26 -1.90
H 0.65 1.83 -3.46
H -0.34 2.59 -2.21
H 0.90 -0.20 -2.05
H -0.79 0.14 -2.35
H 0.72 -2.15 -0.57
H -0.90 -1.92 -1.22
H -0.68 -2.58 0.42
H 0.19 0.56 2.89
H -0.29 -1.89 3.11
H 1.12 -1.59 2.05
H -1.38 1.34 2.34
H -0.07 1.51 1.30

21
product, -37 kJ/mol relative to the reactant
C 0.77 1.62 -1.81
C 0.29 0.20 -1.64
N -0.07 -0.04 -0.24
C -0.38 -1.23 0.09
C -0.41 -2.43 -0.81
N -0.81 -1.48 1.41
C -0.07 -1.05 2.36
N -0.46 2.07 2.19
H 1.66 1.80 -1.20
H 1.03 1.82 -2.85
H -0.00 2.32 -1.50
H 1.06 -0.50 -1.97
H -0.58 0.02 -2.27
H 0.60 -2.64 -1.18
H -1.04 -2.24 -1.67
H -0.78 -3.30 -0.27
H -0.06 2.98 2.05
H -0.40 -1.18 3.38
H 0.87 -0.54 2.17
H -1.45 2.20 2.33
H -0.34 1.55 1.33

Bond lengths, start to saddle to product (Å; atoms in order): N6–N8 1.42, 1.46, 3.65; C7–H17 1.08, 1.73, 4.04; N8–H17 2.54, 1.13, 1.01